Calculated relative energies of isomers, kcal/mol (gas phase, no zero-point energy; best shapes found; from a machine-learned potential)

CSC(=O)CBr  0.0
CSCC(=O)Br  1.2 ± 0.4
COC(=S)CBr  13.1 ± 0.4
CS/C(O)=C\Br  21.0 ± 0.4
CSC1(Br)CO1  34.0 ± 0.4

---

CC1=C([SiH3])CNC1  0.0
CC1([SiH3])C=CNC1  1.0 ± 0.5
C=C([SiH3])C(C)C=N  9.2 ± 0.5

---

CSC(=O)CCF  0.0
COC(=S)CCF  13.8 ± 0.5
CS/C(O)=C/CF  19.8 ± 0.5

---

C[C@]12CN[C@H](N1)[C@H](N)C2  0.0
CC1(CN)CC(N)=CN1  5.6 ± 0.6
C[C@]1(CN)C[C@@]1(N)C=N  23.4 ± 0.6
CC(C)(CN)NC=C=N  33.0 ± 0.6

---

CC1=C(C)C(C)OC=N1  0.0
CC1=NCOC(C)=C1C  0.6 ± 0.6
C=C1NCOC(C)=C1C  7.0 ± 0.6
C=N/C(C)=C(/C)C(C)=O  13.2 ± 0.6

---

O[C@H]1[C@H]2CC=NP1ON2  0.0
NOP1N=CCC=C1O  4.4 ± 0.6
[NH-]OP1=[N+]=CCCC=1O  58.4 ± 2.1

---

CC(SN=N)C(=O)F  0.0
CO/C(F)=C/SN=N  32.9 ± 0.6
COC(F)[C]SN=N  76.8 ± 0.6

---

O=C(Cc1cccs1)OCCS  0.0
O=C(Cc1cccs1)SCCO  4.8 ± 0.8
OC1(Cc2cccs2)OCCS1  6.1 ± 0.8
OCCS/C(O)=C/c1cccs1  16.6 ± 0.8

---

CC(=O)NCSC(=O)CS(C)=O  0.0
CC(=O)NCS/C([O-])=C/[S+](C)O  13.2 ± 0.8
C=C(O)NCSC(=O)CS(C)=O  25.5 ± 0.8
[CH2-][S+](O)CC(=O)SCNC(C)=O  28.8 ± 0.9

---

CSC(=O)CP(C)C  0.0
CSCC(=O)P(C)C  11.9 ± 0.6
CS/C(O)=C/P(C)C  20.8 ± 0.6